[1,5] hydrogen shift, calculated (electronic energies, gas phase; closed-shell steps only; machine-learned potential, ±0.7 kcal/mol)

barrier, reaction energy in kcal/mol
- C=CC(=C=N)C(C)Br → C/C=C(\C#N)C(C)Br: 39.1, -26.2
- C/C=C(\C(=N)O)C(C)(N)S → C=C/C(=C(\N)O)C(C)(N)S: 39.6, 5.3
- O=CC1=C2CCON2S1 → O/C=C1/SN2OCC=C12: 39.8, 9.5
- C/N=C(\Br)OC1=C=CCC=N1 → C/N=C(\Br)OC1=NCCC#C1: 51.9, 6.7
- CC(=N)N(C1=CC1)C1CC1 → C=C([NH-])[N+](=C1CC1)C1CC1: 58.9, 36.4